Calculated reaction energies (gas phase, no zero-point energy; products apart; from a machine-learned potential, ±0.6 kcal/mol)

CC/C(C)=N\C(C)(C)O

| product | reaction energy (kcal/mol) | kind |
|---|---|---|
| CC(C)=O.CCC(C)=N | 5.6 | loss of acetone |
| C/C=C(\C)N=C(C)C.O | 12.4 | loss of water |
| C=C(C)/N=C(/C)CC.O | 13.2 | loss of water |
| C/C=C(/C)N=C(C)C.O | 10.5 | loss of water |
| C=C(C)O.CCC(C)=N | 16.6 |  |
| CC.CC#N.CC(C)=O | 10.7 |  |
| C.CC/C(C)=N\C(C)=O | -0.5 | loss of methane |

* * *

O=C(O)CNC(=O)NC1CC1

| product | reaction energy (kcal/mol) | kind |
|---|---|---|
| O=C(O)C/N=C(\[O-])[NH2+]C1CC1 | 31.6 | [1,3] hydrogen shift |
| O=C(O)C[NH2+]/C([O-])=N/C1CC1 | 31.9 | [1,3] hydrogen shift |
| C=CCNC(=O)NCC(=O)O | -6.0 |  |
| CNC(=O)NC1CC1.O=C=O | -3.6 | loss of carbon dioxide |
| C1=CC1.N=C(O)NCC(=O)O | 62.2 |  |
| CC/C=N/C(=O)NCC(=O)O | -10.2 |  |
| O.O=C=CNC(=O)NC1CC1 | 43.7 | loss of water |

* * *

NCN=C=NC(=O)Br

| product | reaction energy (kcal/mol) | kind |
|---|---|---|
| NC/N=C(/Br)N=C=O | -6.6 | [1,3] shift of a group |
| NC1N=C1/N=C(\O)Br | 27.5 |  |
| N/C=N/C=N/C(=O)Br | -13.6 | [1,3] hydrogen shift |